Computed activation energies (gas phase, no zero-point energy; relative to separate molecules; closed-shell steps only; ±0.6 kcal/mol)

Reactant: O=C=C1C(=O)NOCC1F
Product: O=C=C1C(O)=NOCC1F
Barrier: 45.5 kcal/mol

Reactant: O=C=C1C(=O)NOCC1F
Product: N=C(O)C(=C=O)C(F)C=O
Barrier: 73.6 kcal/mol

Reactant: O=C=C1C(=O)NOCC1F
Product: O=C=C1C(=O)[NH2+]O[CH-]C1F
Barrier: 73.8 kcal/mol

Reactant: O=C=C1C(=O)NOCC1F
Product: O=C=CC(F)CON=C=O
Barrier: 86.6 kcal/mol

* * *

Reactant: C=C/C=C/SC.C=CC1CC1=O
Product: C=CC(C/C=C1/CC1=O)CSC
Barrier: 38.8 kcal/mol

* * *

Reactant: CC1=NSNCC1C
Product: C/C(CN)=C(\C)N=S
Barrier: 70.4 kcal/mol

Reactant: CC1=NSNCC1C
Product: C[C@H](C=N)[C@H](C)N=S
Barrier: 72.5 kcal/mol

Reactant: CC1=NSNCC1C
Product: C=C1NSNCC1C
Barrier: 74.2 kcal/mol

Reactant: CC1=NSNCC1C
Product: C=C(N=S)C(C)CN
Barrier: 78.8 kcal/mol

Reactant: CC1=NSNCC1C
Product: C[C@@H](C=N)[C@H](C)N=S
Barrier: 87.6 kcal/mol